Calculated relative energies of isomers, kJ/mol (gas phase, electronic energies; best shapes found; machine-learned potential)

isomer,energy
CC(=O)C(CO)NC=O,0
C/C(O)=C(/CO)NC=O,45 ± 3
CC(=O)C(N)(C=O)CO,57 ± 3
CC(=O)[C@]1(CO)N[C@@H]1O,111 ± 3
C=C(O)[C@]1(CO)N[C@@H]1O,162 ± 3
C[C@@]1(O)O[C@H]2N[C@]21CO,214 ± 3

isomer,energy
C=C(/C(C)=N/P)C(F)(Cl)CBr,0
C=C(/C(C)=N\P)C(F)(Cl)CBr,13 ± 3
CC1=C(C(F)(Cl)CBr)CN1P,47 ± 3

isomer,energy
C/C=C1\SN(C)C1=O,0
C/C=C1/SN(C)C1=O,2 ± 2
C=NSC(=C=O)CC,47 ± 2
CCC#COCN=S,292 ± 9

isomer,energy
CCC1C[SiH2]C1(C)C,0
C=C(C)C(CC)C[SiH3],20 ± 2
CC[C@H]1[C@@H]([SiH3])C1(C)C,38 ± 2

isomer,energy
CC1=CCC(O)C(=S)O1,0
CC1=CCC(=O)C(S)O1,5 ± 3
CC1=CCC(O)=C(S)O1,25 ± 3
C/C(O)=C/CC(O)=C=S,122 ± 3
C/C=C(/C)OC(S)=C=O,145 ± 3
C=C=CC/C(O)=C(\O)S,160 ± 3

isomer,energy
CCC1(CF)CS1,0
C=C(CS)C(C)F,13 ± 2
C/C=C(/CF)CS,20 ± 2

isomer,energy
NC1=CC=POC1,0
N=C1CC=POC1,17 ± 2
N=C1COP2CC12,18 ± 2
N=C1C=CPOC1,25 ± 2
NC1=C=CPOC1,169 ± 2
C1=C2COPC1N2,255 ± 2

isomer,energy
C=C1C[C@H](C)C[C@H]1S,0
C=C1SC1CC(C)C,79 ± 2
C#CC(S)CC(C)C,129 ± 2

isomer,energy
C/N=C(\Br)C#CC(N)F,0
CN=C=C=C(Br)C(N)F,31 ± 3
CNC(Br)=C=C=C(N)F,62 ± 3
CNC(Br)=C=C1NC1F,130 ± 3

isomer,energy
C[C@H]1C[C@@H](C)S1,0
C/C=C/C(C)S,13 ± 2
C=CCC(C)S,22 ± 2